Calculated reactions, lowest barriers found (gas phase, electronic energies; relative to separate molecules)

reaction, barrier, reaction energy (kcal/mol)
C#N.N=CC1CC1>>N=CNC=C1CC1,41.5 ± 0.5,-1.8 ± 0.5
C#N.N=CC1CC1>>N=C/N=C/C1CC1,50.1 ± 0.5,-11.2 ± 0.5
C#N.N=CC1CC1>>N=C/N=C\C1CC1,50.7 ± 0.5,-8.2 ± 0.5
C#N.N=CCO>>N=CN/C=C/O,44.1 ± 0.4,-10.8 ± 0.4
C#N.N=CCO>>N=C/N=C/CO,54.8 ± 0.5,-6.4 ± 0.4
C#N.N=CCO>>N=CCOC=N,55.2 ± 0.4,-8.8 ± 0.4
C#N.N=CCO>>C=NN/C=C/O,55.9 ± 0.5,18.0 ± 0.4
C#N.N=CCO>>N=C/N=C\CO,56.5 ± 0.5,-7.3 ± 0.4
C#N.N=CC(F)(F)F>>N=C/N=C\C(F)(F)F,54.2 ± 0.6,-4.1 ± 0.6
C#N.N=CC(F)(F)F>>FC1NC=NC1(F)F,78.2 ± 0.6,-23.2 ± 0.6
C#N.N=CC(F)(F)F>>N=CC(F)(F)/N=C\F,85.1 ± 0.6,-2.9 ± 0.6
C#N.N=CC(F)(F)F>>F/C=N\NC=C(F)F,89.6 ± 0.6,27.7 ± 0.6
C#N.N=CC(F)(F)F>>N=CC(=N)C(F)(F)F,94.0 ± 0.7,-10.4 ± 0.6
C#N.N=CCF>>N=CN/C=C\F,42.2 ± 0.5,-14.9 ± 0.4
C#N.N=CCF>>N=CN/C=C/F,42.6 ± 0.4,-10.7 ± 0.4
C#N.N=CCF>>FCC1N=CN1,50.8 ± 2.0,1.3 ± 0.4
C#N.N=CCF>>N=C/N=C/CF,52.8 ± 0.4,-8.8 ± 0.4
C#N.N=CCF>>C=NN/C=C/F,56.9 ± 0.5,18.9 ± 0.4
C#N.N=CCF>>FC1CN=CN1,70.3 ± 0.4,-31.3 ± 0.4
C#N.N=CCF>>N=CC/N=C\F,75.3 ± 0.4,-12.1 ± 0.4